Computed reactions, easiest found (gas phase, no zero-point energy; products apart; from a machine-learned potential)

From FP1CC1Cl
→ C=CP(F)Cl: activation energy 200 ± 2 kJ/mol, ΔE -91 ± 1 kJ/mol
→ C=C(Cl)PF: activation energy 238 ± 8 kJ/mol, ΔE 14 ± 1 kJ/mol
→ F/P=C/CCl: activation energy 270 ± 1 kJ/mol, ΔE -6 ± 1 kJ/mol
→ FC1CP1Cl: activation energy 276 ± 1 kJ/mol, ΔE 31 ± 1 kJ/mol
→ C/C(Cl)=P/F: activation energy 290 ± 2 kJ/mol, ΔE -13 ± 1 kJ/mol
→ ClC1C=P1.F: activation energy 292 ± 2 kJ/mol, ΔE 184 ± 1 kJ/mol


From C[n+]1[c-]c([O-])[n+]#cc1
→ C#CN=C=O.[C-]#[N+]C: activation energy 45 ± 3 kJ/mol, ΔE -78 ± 2 kJ/mol
→ CN1[C]C(N=C=O)=C1: activation energy 265 ± 2 kJ/mol, ΔE 29 ± 2 kJ/mol


From C=C(C)[C@@H]1S[C@@H]1O
→ C=C(C)C(S)C=O: activation energy 146 ± 2 kJ/mol, ΔE -15 ± 2 kJ/mol
→ CC(C)=CSC=O: activation energy 181 ± 2 kJ/mol, ΔE -55 ± 2 kJ/mol
→ CC1=CC(O)SC1: activation energy 187 ± 9 kJ/mol, ΔE -71 ± 2 kJ/mol
→ C=C(C)/C(S)=C\O: activation energy 200 ± 2 kJ/mol, ΔE -3 ± 2 kJ/mol
→ C=C(C)C(=S)CO: activation energy 203 ± 2 kJ/mol, ΔE -8 ± 2 kJ/mol
→ C/C(=C/C=S)CO: activation energy 244 ± 2 kJ/mol, ΔE 8 ± 2 kJ/mol


From C=N/C(=C\Br)C(C)C
→ CC(C)C1=NCC1Br: activation energy 186 ± 2 kJ/mol, ΔE -7 ± 2 kJ/mol
→ C=CC.CN=C=CBr: activation energy 265 ± 2 kJ/mol, ΔE 148 ± 2 kJ/mol


From C=C(CC)/N=C(\S)CC
→ CCC(=S)/N=C(\C)CC: activation energy 90 ± 3 kJ/mol, ΔE -26 ± 3 kJ/mol
→ CCC1=NC(S)(CC)C1: activation energy 203 ± 3 kJ/mol, ΔE 30 ± 3 kJ/mol


From COC1(C)OC(S)=C=CS1
→ C#CC(=O)S.COC(C)=S: activation energy 47 ± 3 kJ/mol, ΔE -39 ± 3 kJ/mol
→ COC1(C)OC(=S)C=CS1: activation energy 80 ± 3 kJ/mol, ΔE -196 ± 3 kJ/mol
→ COC(C)=O.S=CC#CS: activation energy 84 ± 3 kJ/mol, ΔE -58 ± 3 kJ/mol


From CO[C@@H]1[C@@H]2[C@H](C)N21
→ C/C=C/N=C\OC: activation energy 166 ± 2 kJ/mol, ΔE -134 ± 2 kJ/mol
→ COC1[C-]2C(C)[NH+]21: activation energy 217 ± 2 kJ/mol, ΔE 170 ± 2 kJ/mol
→ COC1=NC(C)C1: activation energy 239 ± 9 kJ/mol, ΔE -140 ± 2 kJ/mol
→ COCC1N=C1C: activation energy 269 ± 2 kJ/mol, ΔE -32 ± 2 kJ/mol
→ COC1C=C(C)N1: activation energy 280 ± 9 kJ/mol, ΔE -63 ± 2 kJ/mol


From OC1(C(F)=S)CO1
→ O=C(CO)C(F)=S: activation energy 186 ± 2 kJ/mol, ΔE -67 ± 2 kJ/mol
→ O=CC(O)C(F)=S: activation energy 189 ± 9 kJ/mol, ΔE -64 ± 2 kJ/mol
→ C=[O+]/C(O)=C(/F)[S-]: activation energy 193 ± 9 kJ/mol, ΔE 128 ± 9 kJ/mol
→ F.O=C1COC1=S: activation energy 204 ± 2 kJ/mol, ΔE -11 ± 2 kJ/mol
→ F[C@@]1(S)O[C@@]12CO2: activation energy 225 ± 2 kJ/mol, ΔE 111 ± 2 kJ/mol
→ OC12CO[S+]1[C-]2F: activation energy 255 ± 2 kJ/mol, ΔE 198 ± 2 kJ/mol